Calculated reaction energies (gas phase, electronic energies; products apart; machine-learned potential, ±2 kJ/mol)

CC(C)(NN)C1=CB1
* CC1(C)N[NH2+][BH-]2C=C21, energy change 72 kJ/mol
* CC(C)=C1BC1.N=N, energy change 157 kJ/mol
* CC1(C)NNC12BC2, energy change 111 kJ/mol
* BNNC(C)(C)C#C, energy change -59 kJ/mol